N=CCC(=O)O with 6 partners: lowest calculated barriers found (electronic energies, gas phase; relative to separate molecules; machine-learned potential, ±3 kJ/mol)

barrier and reaction energy in kJ/mol
phenol → N=CCC(O)(O)C1C=CC=CC1=O   149   68
methanethiol → CSC(N)CC(=O)O   125   -78
methylamine → CNC(O)(O)CC=N   131   -1
1-methoxybutadiene → CO/C=C/C(C)OC(=O)CC=N   137   -51
phosphaethene → CPOC(=O)CC=N   66   -135
aniline → N=C1C=CC=C[C@H]1[C@@H](N)CC(=O)O   156   24